Easiest reactions found, calculated (gas phase, electronic energies; reactants and products apart; closed-shell steps only; from a machine-learned potential)

{"reactant": "C=CC(C)F.N#C[Si](O)(F)Cl", "reactions_kcal_mol": [{"product": "C/C(F)=C\\CC(=N)[Si](O)(F)Cl", "reaction_energy": -5.8, "barrier": 36.7, "error": 0.8, "type": "addition"}, {"product": "C[C@@H](F)[C@@H](C)O[Si@](F)(Cl)C#N", "reaction_energy": -19.0, "barrier": 41.0, "error": 0.8, "type": "addition"}, {"product": "C/C(F)=C\\C/N=C/[Si](O)(F)Cl", "reaction_energy": 3.0, "barrier": 43.5, "error": 0.8, "type": "addition"}, {"product": "C[C@@H](F)CCO[Si@](F)(Cl)C#N", "reaction_energy": -15.5, "barrier": 47.3, "error": 0.8, "type": "addition"}, {"product": "C[C@@H](F)CCO[Si@@](F)(Cl)C#N", "reaction_energy": -15.1, "barrier": 49.3, "error": 0.8, "type": "addition"}, {"product": "C[C@@H](F)[C@H](C#N)C[Si@@](O)(F)Cl", "reaction_energy": -26.0, "barrier": 49.9, "error": 0.8}]}

{"reactant": "NNCNSC(O)S", "reactions_kcal_mol": [{"product": "NNCNSC=S.O", "reaction_energy": 6.3, "barrier": 38.7, "error": 0.6, "type": "loss of water"}, {"product": "NNCNSC=O.S", "reaction_energy": 4.8, "barrier": 42.5, "error": 0.6, "type": "loss of hydrogen sulfide"}, {"product": "C=NSC(O)S.NN", "reaction_energy": 20.8, "barrier": 48.0, "error": 0.6}]}

{"reactant": "C/C(=N\\C(C)Cl)NN", "reactions_kcal_mol": [{"product": "C/C(=N\\N)NC(C)Cl", "reaction_energy": 1.0, "barrier": 47.1, "error": 0.6, "type": "[1,3] hydrogen shift"}, {"product": "C.C=C(/N=C/Cl)NN", "reaction_energy": 32.7, "barrier": 83.8, "error": 0.6, "type": "loss of methane"}, {"product": "C.C=C(/N=C\\Cl)NN", "reaction_energy": 31.4, "barrier": 85.8, "error": 0.6, "type": "loss of methane"}]}

{"reactant": "C/C=C\\C(C)COO", "reactions_kcal_mol": [{"product": "C/C=C\\C(C)O.C=O", "reaction_energy": -39.0, "barrier": 51.1, "error": 2.0, "type": "loss of formaldehyde"}]}